Easiest reactions found, calculated (gas phase, electronic energies; relative to the pair in contact; products in contact)

reaction, barrier, reaction energy (kJ/mol)
Cc1ccc(CN=C=O)cc1.[Br-]>>Cc1ccc(CBr)cc1.N#C[O-],127 ± 4,71 ± 4
C#CCN=C=O.[Br-]>>C#CCBr.N#C[O-],129 ± 2,77 ± 2
C#CCN=C=O.[Br-]>>O=C=NC/[C-]=C/Br,146 ± 2,144 ± 2
C#CCN=C=O.[Br-]>>C=C=CBr.N#C[O-],159 ± 2,75 ± 3
C#CCN=C=O.[Br-]>>C#CC1N=C1O.[Br-],213 ± 2,108 ± 2
COCN=C=O.[Br-]>>COCBr.N#C[O-],107 ± 2,68 ± 2
COCN=C=O.[Br-]>>C=O.CBr.N#C[O-],164 ± 2,107 ± 3
O=C=NCF.[Br-]>>[O-]/C(F)=N/CBr,149 ± 2,69 ± 3
O=C=NCF.[Br-]>>FCBr.N#C[O-],150 ± 2,97 ± 2
O=C=NCF.[Br-]>>C=NC(=O)Br.[F-],196 ± 3,182 ± 3